Computed reactions, easiest found (electronic energies, gas phase; products apart; closed-shell steps only)

{"reactant": "CN(C)CCBr", "reactions_kcal_mol": [{"product": "CC(Br)N(C)C", "barrier": 48.0, "reaction_energy": -9.5, "error": 0.5}, {"product": "C=C.CN(C)Br", "barrier": 73.4, "reaction_energy": 40.0, "error": 2.0, "type": "loss of ethylene"}]}

{"reactant": "N#CCC(F)Br", "reactions_kcal_mol": [{"product": "Br.N#C/C=C\\F", "barrier": 59.3, "reaction_energy": 19.0, "error": 0.4, "type": "loss of hydrogen bromide"}, {"product": "Br.N#C/C=C/F", "barrier": 59.4, "reaction_energy": 18.6, "error": 0.5, "type": "loss of hydrogen bromide"}, {"product": "F.N#C/C=C\\Br", "barrier": 65.3, "reaction_energy": 12.7, "error": 0.4, "type": "loss of hydrogen fluoride"}, {"product": "F.N#C/C=C/Br", "barrier": 65.4, "reaction_energy": 12.7, "error": 0.4, "type": "loss of hydrogen fluoride"}, {"product": "N#CC(Br)CF", "barrier": 87.2, "reaction_energy": 4.5, "error": 0.4}, {"product": "N=C=CC(F)Br", "barrier": 90.0, "reaction_energy": 24.3, "error": 0.4}]}

{"reactant": "COC(Br)CB(O)O", "reactions_kcal_mol": [{"product": "C=COC.OB(O)Br", "barrier": 27.5, "reaction_energy": 6.1, "error": 0.6}, {"product": "Br.CO/C=C/B(O)O", "barrier": 35.0, "reaction_energy": 17.0, "error": 0.6, "type": "loss of hydrogen bromide"}, {"product": "Br.CO/C=C\\B(O)O", "barrier": 36.1, "reaction_energy": 17.1, "error": 0.6, "type": "loss of hydrogen bromide"}, {"product": "C=CBr.COB(O)O", "barrier": 45.9, "reaction_energy": -4.0, "error": 0.6}, {"product": "CBr.O=CCB(O)O", "barrier": 68.8, "reaction_energy": 3.7, "error": 0.6, "type": "loss of bromomethane"}, {"product": "O.OB1COC(Br)C1", "barrier": 77.0, "reaction_energy": 39.8, "error": 0.6, "type": "loss of water"}]}

{"reactant": "CC(Br)Cc1ccccc1", "reactions_kcal_mol": [{"product": "Br.C=CCc1ccccc1", "barrier": 53.1, "reaction_energy": 24.2, "error": 0.7, "type": "loss of hydrogen bromide"}, {"product": "BrC1C[C@H]2C=CC=C[C@@H]2C1", "barrier": 127.4, "reaction_energy": 25.1, "error": 0.8}]}

{"reactant": "CC(=O)C(Br)CCl", "reactions_kcal_mol": [{"product": "C=CBr.CC(=O)Cl", "barrier": 61.1, "reaction_energy": 19.6, "error": 0.5}, {"product": "Br.CC(=O)/C=C/Cl", "barrier": 62.9, "reaction_energy": 19.0, "error": 2.1, "type": "loss of hydrogen bromide"}, {"product": "C=C(Br)C(C)=O.Cl", "barrier": 63.7, "reaction_energy": 18.5, "error": 0.5, "type": "loss of hydrogen chloride"}, {"product": "C/C(O)=C(\\Br)CCl", "barrier": 65.5, "reaction_energy": 11.1, "error": 0.5, "type": "[1,3] hydrogen shift"}, {"product": "C=C(O)C(Br)CCl", "barrier": 72.7, "reaction_energy": 10.7, "error": 0.5, "type": "[1,3] hydrogen shift"}, {"product": "CC(=O)CC(Cl)Br", "barrier": 74.6, "reaction_energy": 1.9, "error": 0.5}, {"product": "CC=O.Cl/C=C\\Br", "barrier": 91.0, "reaction_energy": 32.4, "error": 0.5, "type": "loss of acetaldehyde"}, {"product": "C=C=O.ClCCBr", "barrier": 92.8, "reaction_energy": 27.0, "error": 0.5, "type": "loss of ketene"}, {"product": "C.O=C=C(Br)CCl", "barrier": 93.2, "reaction_energy": 33.0, "error": 0.5, "type": "loss of methane"}]}

{"reactant": "CC(=O)CC(Br)CCCl", "reactions_kcal_mol": [{"product": "Br.CC(=O)C/C=C/CCl", "barrier": 53.4, "reaction_energy": 22.1, "error": 0.7, "type": "loss of hydrogen bromide"}, {"product": "Br.CC(=O)/C=C/CCCl", "barrier": 56.9, "reaction_energy": 19.6, "error": 0.7, "type": "loss of hydrogen bromide"}, {"product": "C=CC(Br)CC(C)=O.Cl", "barrier": 60.1, "reaction_energy": 19.5, "error": 0.6, "type": "loss of hydrogen chloride"}, {"product": "C/C(O)=C\\C(Br)CCCl", "barrier": 66.3, "reaction_energy": 10.4, "error": 0.6, "type": "[1,3] hydrogen shift"}, {"product": "C=C(C)O.ClC/C=C/Br", "barrier": 67.2, "reaction_energy": 38.5, "error": 0.6}, {"product": "CC(=O)CC(CCl)CBr", "barrier": 71.6, "reaction_energy": -0.6, "error": 0.7}, {"product": "C=C(O)CC(Br)CCCl", "barrier": 72.2, "reaction_energy": 11.7, "error": 0.6, "type": "[1,3] hydrogen shift"}]}

{"reactant": "CC(=O)CC(Br)C1CCC1", "reactions_kcal_mol": [{"product": "Br.CC(=O)/C=C\\C1CCC1", "barrier": 52.5, "reaction_energy": 22.7, "error": 0.7, "type": "loss of hydrogen bromide"}, {"product": "Br.CC(=O)CC=C1CCC1", "barrier": 54.3, "reaction_energy": 23.2, "error": 0.7, "type": "loss of hydrogen bromide"}, {"product": "C=C(O)CC(Br)C1CCC1", "barrier": 72.6, "reaction_energy": 11.2, "error": 0.7, "type": "[1,3] hydrogen shift"}, {"product": "CC/C=C/C(Br)CC(C)=O", "barrier": 80.5, "reaction_energy": -3.7, "error": 2.1}, {"product": "C.O=C=CC(Br)C1CCC1", "barrier": 90.0, "reaction_energy": 27.8, "error": 0.7, "type": "loss of methane"}, {"product": "C=C=O.CC(Br)C1CCC1", "barrier": 90.4, "reaction_energy": 27.4, "error": 0.7, "type": "loss of ketene"}]}

{"reactant": "CSC(C)Br", "reactions_kcal_mol": [{"product": "C[CH-][S+](C)Br", "barrier": 38.4, "reaction_energy": 25.0, "error": 0.4, "type": "[1,2] shift of a group"}, {"product": "Br.C=CSC", "barrier": 39.9, "reaction_energy": 20.7, "error": 0.4, "type": "loss of hydrogen bromide"}, {"product": "CC(C)SBr", "barrier": 67.6, "reaction_energy": -2.5, "error": 0.5}, {"product": "CBr.CC=S", "barrier": 80.2, "reaction_energy": 22.6, "error": 0.4, "type": "loss of bromomethane"}]}